Calculated reaction energies (gas phase, no zero-point energy; products apart; closed-shell steps only; ±4 kJ/mol)

{
 "reactant": "FC(F)(F)c1ccc(CCBr)cc1",
 "reactions_kj_mol": [
  {
   "product": "Br.C=Cc1ccc(C(F)(F)F)cc1",
   "reaction_energy": 81,
   "type": "loss of hydrogen bromide"
  },
  {
   "product": "FC(F)(F)C1C=CC(=CCBr)C=C1",
   "reaction_energy": 108,
   "type": "[1,5] hydrogen shift"
  }
 ]
}